Isomers, calculated energies in kJ/mol (gas phase, electronic energies; best shapes found; ±3 kJ/mol)

isomer,energy
N#CCC1C=C(C#N)CO1,0
C=C(C#N)CC(C#N)C=O,13
C=C(C#N)CO/C=C\C#N,70